Partners for CC(=O)NP(C)C: lowest calculated barriers found (gas phase, no zero-point energy; relative to separate molecules; ±3 kJ/mol)

| partner | products | barrier (kJ/mol) | reaction energy (kJ/mol) |
|---|---|---|---|
| formonitrile oxide | CC(=O)NP1(C)(C)C=NO1 | 42 | -112 |
| hydrogen chloride | CP(C)NC(C)(O)Cl | 54 | 17 |
| vinyl alcohol | CP(C)NC(C)(O)CC=O | 111 | -31 |
| hydrogen sulfide | CP(C)NC(C)(O)S | 127 | 31 |
| 1,3-butadiene | CP(C)NC1(C)CC=CCO1 | 186 | -26 |